Computed reactions and barriers (gas phase, no zero-point energy; relative to separate molecules; machine-learned potential, ±0.8 kcal/mol)

BrC1S[SiH2:2][CH2:1]1.C=C(N)[N:3]1C[PH:4]1>>C=C(N)[N:3]1C[PH:4][CH2:1]C(Br)S[SiH2:2]1
broken C1–Si2, N3–P4; formed C1–P4, Si2–N3
barrier 29 kcal/mol, reaction energy -50 kcal/mol